Calculated reaction energies (gas phase, no zero-point energy; reactants and products apart; closed-shell steps only)

reactant: CN(S)C(CCl)NCO
product: C=O.CN(S)C(N)CCl
reaction energy: 69 ± 3 kJ/mol

reactant: CN(S)C(CCl)NCO
product: C=NC(CCl)N(C)S.O
reaction energy: 49 ± 3 kJ/mol


reactant: CC1(C)CC12C=CC(=[NH2+])C=C2
product: CC1CC2(C=CC(=[NH2+])C=C2)C1
reaction energy: 30 ± 3 kJ/mol


reactant: O=C1C(=C=S)C[C@@H]2C[C@H]1O2
product: C=CCC(=C=S)C(=O)C=O
reaction energy: 3 ± 3 kJ/mol

reactant: O=C1C(=C=S)C[C@@H]2C[C@H]1O2
product: C=CC(=O)C(=C=S)CC=O
reaction energy: -15 ± 3 kJ/mol

reactant: O=C1C(=C=S)C[C@@H]2C[C@H]1O2
product: O=C1C(=C=S)C=CCC1O
reaction energy: -81 ± 3 kJ/mol

reactant: O=C1C(=C=S)C[C@@H]2C[C@H]1O2
product: [O+]#C[C@H]1C[C@@H](CC#C[S-])O1
reaction energy: 288 ± 9 kJ/mol

reactant: O=C1C(=C=S)C[C@@H]2C[C@H]1O2
product: OC1=C2CC(CC1=C=S)O2
reaction energy: 228 ± 3 kJ/mol

reactant: O=C1C(=C=S)C[C@@H]2C[C@H]1O2
product: O=C=C(C=S)CC1C=CO1
reaction energy: 76 ± 3 kJ/mol


reactant: CC[C@@H]1C[C@@H]2C[C@]12C
product: C=C1CCCC1CC
reaction energy: -109 ± 1 kJ/mol

reactant: CC[C@@H]1C[C@@H]2C[C@]12C
product: CCC1C=CC1(C)C
reaction energy: -16 ± 1 kJ/mol


reactant: CSC1=NOC=C=N1
product: CSC#N.N#CC=O
reaction energy: -276 ± 2 kJ/mol

reactant: CSC1=NOC=C=N1
product: C#C/N=C(\N=O)SC
reaction energy: 13 ± 9 kJ/mol


reactant: CB1N/C1=C(/F)ON
product: CBN=C=C(F)ON
reaction energy: -12 ± 2 kJ/mol


reactant: C=C=C(C)/C=C/Cl
product: C=C1C(C)=CC1Cl
reaction energy: -24 ± 2 kJ/mol

reactant: C=C=C(C)/C=C/Cl
product: C#C/C(C)=C\CCl
reaction energy: 3 ± 2 kJ/mol

reactant: C=C=C(C)/C=C/Cl
product: C=CC(=C)/C=C/Cl
reaction energy: -42 ± 2 kJ/mol

reactant: C=C=C(C)/C=C/Cl
product: C=C1C/C1=C\CCl
reaction energy: 73 ± 2 kJ/mol


reactant: C=C1CNCO1.C[C@@H]1O[C@H]1N=O
product: C[C@@H]1O/C1=N/OC[C@H]1CNCO1
reaction energy: -72 ± 4 kJ/mol